Lowest calculated barriers found (gas phase, electronic energies; products apart; closed-shell steps only)

reaction, barrier, reaction energy (kcal/mol)
COc1ccc(C2CCN2)cc1>>C=Cc1ccc(OC)cc1.C=N,60.0 ± 2.2,13.2 ± 0.8
COc1ccc(C2CCN2)cc1>>CCC(=N)c1ccc(OC)cc1,72.7 ± 2.2,-19.3 ± 0.8
COc1ccc(C2CCN2)cc1>>COc1ccc(C2[CH-]C[NH2+]2)cc1,76.5 ± 0.9,63.7 ± 0.8
COc1ccc(C2CCN2)cc1>>C1=NCC1.COc1ccccc1,107.7 ± 0.8,22.2 ± 0.8
CC(=O)CC1CCN1>>C=C.CC(=O)CC=N,57.4 ± 2.1,13.0 ± 0.6
CC(=O)CC1CCN1>>C=CCC(C)=O.C=N,58.9 ± 2.1,16.2 ± 0.6
CC(=O)CC1CCN1>>C/C(O)=C\C1CCN1,69.7 ± 0.6,10.9 ± 0.6
CC(=O)CC1CCN1>>C=C1CCN1.C[C]O,92.3 ± 0.6,76.9 ± 0.6
c1cc(C2CCN2)ccn1>>C=Cc1ccncc1.C=N,65.7 ± 2.1,13.8 ± 0.7
CN(C)C1CCN1>>C=CN(C)C.C=N,51.0 ± 0.5,13.2 ± 0.5
CN(C)C1CCN1>>C=C.CN(C)C=N,54.7 ± 2.1,2.6 ± 0.5
CN(C)C1CCN1>>C1=NCC1.CNC,59.4 ± 0.5,20.8 ± 0.5
CN(C)C1CCN1>>CN(C)/C=C/CN,64.5 ± 0.5,-9.0 ± 0.5
FC(F)(F)c1ccc(C2CCN2)cc1>>C=C.N=Cc1ccc(C(F)(F)F)cc1,53.1 ± 2.2,10.9 ± 1.0
FC(F)(F)c1ccc(C2CCN2)cc1>>C=Cc1ccc(C(F)(F)F)cc1.C=N,61.5 ± 2.2,14.0 ± 1.0
OCC1CCN1>>C=CCO.C=N,63.2 ± 2.0,18.7 ± 0.4
OCC1CCN1>>NCC/C=C/O,71.7 ± 0.4,-7.9 ± 0.4
OCC1CCN1>>OC1CCNC1,83.9 ± 0.4,-17.7 ± 0.4
CC(=O)OC1CCN1>>C1=NCC1.CC(=O)O,26.2 ± 0.6,17.1 ± 0.6
CC(=O)OC1CCN1>>C=C.CC(=O)OC=N,69.3 ± 2.1,13.2 ± 0.6
CC(=O)OC1CCN1>>C=C=O.OC1CCN1,78.8 ± 0.6,38.5 ± 0.6
C1C[C@H]([C@@H]2CO2)N1>>C=C.N=CC1CO1,57.9 ± 2.1,12.6 ± 0.5
C1C[C@H]([C@@H]2CO2)N1>>C=CC1CO1.C=N,59.4 ± 2.1,14.8 ± 0.5
SC1CCN1>>NCCC=S,29.4 ± 0.3,-8.2 ± 0.3
SC1CCN1>>C1=NCC1.S,42.5 ± 0.3,18.3 ± 0.3
SC1CCN1>>C=CS.C=N,58.8 ± 2.0,15.8 ± 0.3
SC1CCN1>>CCNC=S,68.4 ± 0.3,-23.4 ± 0.3
Clc1ccc(C2CCN2)cc1>>ClC1=CC2NCCC=C2C=C1,57.0 ± 2.1,6.8 ± 0.8
Clc1ccc(C2CCN2)cc1>>CCC(=N)c1ccc(Cl)cc1,72.8 ± 2.1,-18.4 ± 0.8
Clc1ccc(C2CCN2)cc1>>C1=NCC1.Clc1ccccc1,108.8 ± 0.8,22.6 ± 0.8
FC(F)C1CCN1>>C=C.N=CC(F)F,58.3 ± 2.1,15.6 ± 0.5
FC(F)C1CCN1>>C=CC(F)F.C=N,60.2 ± 2.1,16.0 ± 0.5
FC(F)C1CCN1>>F.F/C=C1\CCN1,72.8 ± 0.5,21.4 ± 0.5
FC(F)C1CCN1>>F[C@H]1CCN[C@H]1F,73.3 ± 0.5,-19.4 ± 0.5
FC(F)C1CCN1>>FC(F)C1[CH-]C[NH2+]1,78.3 ± 0.5,65.2 ± 0.5
CS(=O)(=O)C1CCN1>>C=S(=O)(O)C1CCN1,63.1 ± 0.6,45.5 ± 0.6
CS(=O)(=O)C1CCN1>>C=C.CS(=O)(=O)C=N,65.1 ± 2.1,18.6 ± 0.6
CS(=O)(=O)C1CCN1>>CS(=O)(O)=C1CCN1,67.8 ± 0.6,55.6 ± 0.6